Calculated reactions (electronic energies, gas phase; reactants and products apart; closed-shell steps only)

Cl[CH2:3][N+:2]#[C-:1] → Cl[CH2:3][C:1]#[N:2] ([1,2] shift of a group): broken N2-C3; formed C1-C3; Ea = 169 ± 1 kJ/mol; ΔE = -92 ± 1 kJ/mol

Cl[CH2:2][N+]#[C-:1] → Cl[CH:2]1N=[CH:1]1 (rearrangement): broken C2-H3; formed C1-C2, C1-H3; Ea = 253 ± 1 kJ/mol; ΔE = 67 ± 1 kJ/mol

[N+](#[C-:1])[CH2:2][Cl:3] → [N+](#[C:1][Cl:3])[CH2-:2] ([1,3] shift of a group): broken C2-Cl3; formed C1-Cl3; Ea = 272 ± 1 kJ/mol; ΔE = 113 ± 1 kJ/mol

CC/C(=C/[OH:4])[CH:2]([BH2:1])[CH3:3] → CCC1=[CH:2][BH2-:1][O+:4]=C1.[CH4:3] (loss of methane): broken C2-C3, O4-H5; formed B1-O4, C3-H5; Ea = 278 ± 3 kJ/mol; ΔE = -57 ± 3 kJ/mol

B[CH:1](/C(=C\[OH:3])CC)[CH3:2] → B/[CH:1]=C(/C=[O:3])CC.[CH4:2] (loss of methane): broken C1-C2, O3-H4; formed C2-H4; Ea = 281 ± 3 kJ/mol; ΔE = 30 ± 2 kJ/mol

C[CH:1]([Cl:2])[CH2:3]c1ccccc1 → C/[CH:1]=[CH:3]/c1ccccc1.[ClH:2] (loss of hydrogen chloride): broken C1-Cl2, C3-H4; formed Cl2-H4; Ea = 228 ± 3 kJ/mol; ΔE = 74 ± 3 kJ/mol

c1ccc(C[CH:2]([CH3:1])[Cl:3])cc1 → [ClH:3].c1ccc(C[CH:2]=[CH2:1])cc1 (loss of hydrogen chloride): broken C1-H4, C2-Cl3; formed Cl3-H4; Ea = 238 ± 3 kJ/mol; ΔE = 93 ± 3 kJ/mol

CC(Cl)[O:1][CH3:2].C[SH:3] → CC(Cl)[OH:1].C[S:3][CH3:2] (exchange): broken O1-C2, S3-H4; formed O1-H4, C2-S3; Ea = 293 ± 2 kJ/mol; ΔE = -35 ± 2 kJ/mol